Calculated reaction path (gas phase, electronic energies; from a machine-learned potential, ±3 kJ/mol)

C=[O+]C.O=C=NCC1CCC1 → C=[O+]CO/C=N\CC1CCC1 (addition)

Start (Å)
C -1.73 0.72 1.62
N -0.44 0.14 1.33
C 0.51 -0.29 0.82
O 1.52 -0.75 0.35
C -2.51 1.03 0.36
C -2.76 -0.07 -0.69
C -2.63 1.02 -1.78
C -1.87 1.89 -0.75
H -2.27 0.01 2.25
H -1.54 1.63 2.20
H -3.45 1.47 0.68
H -1.92 -0.77 -0.74
H -3.69 -0.63 -0.62
H -2.12 0.76 -2.70
H -3.60 1.45 -2.01
H -2.06 2.96 -0.73
H -0.80 1.73 -0.82
C 3.36 -1.21 1.26
O 3.76 -2.16 0.56
C 4.40 -1.89 -0.73
H 2.90 -1.48 2.20
H 3.65 -0.19 1.03
H 4.74 -0.85 -0.74
H 5.22 -2.59 -0.80
H 3.65 -2.07 -1.48

Saddle point (Å), 199 kJ/mol above the start
C -1.01 0.48 0.77
N 0.22 -0.07 0.18
C 1.12 -0.61 0.79
O 1.32 -0.96 2.08
C -2.00 0.87 -0.30
C -2.33 -0.13 -1.43
C -2.38 1.07 -2.40
C -1.56 1.89 -1.38
H -1.43 -0.28 1.44
H -0.72 1.34 1.38
H -2.91 1.21 0.19
H -1.47 -0.77 -1.64
H -3.22 -0.74 -1.31
H -1.95 0.93 -3.39
H -3.39 1.45 -2.50
H -1.83 2.93 -1.23
H -0.49 1.81 -1.58
C 2.64 -1.15 2.50
O 3.22 -2.09 1.56
C 3.38 -1.57 0.39
H 2.62 -1.63 3.47
H 3.22 -0.22 2.48
H 3.84 -0.59 0.30
H 3.43 -2.28 -0.43
H 2.01 -1.02 0.11

Product (Å), +123 kJ/mol from the start
C -0.73 0.72 0.66
N 0.37 0.81 -0.29
C 1.52 0.43 -0.06
O 1.91 -0.18 1.20
C -2.06 0.77 -0.06
C -2.31 -0.22 -1.22
C -3.06 0.92 -1.95
C -2.34 1.93 -1.03
H -0.64 -0.19 1.27
H -0.64 1.57 1.33
H -2.85 0.69 0.69
H -1.38 -0.45 -1.73
H -2.85 -1.14 -1.00
H -2.90 1.01 -3.02
H -4.13 0.89 -1.75
H -2.91 2.77 -0.66
H -1.42 2.29 -1.49
C 3.16 -0.54 1.30
O 3.28 -2.07 0.68
C 3.47 -3.02 1.44
H 3.49 -0.69 2.33
H 3.88 -0.06 0.64
H 3.60 -2.87 2.52
H 3.51 -4.02 1.02
H 2.36 0.51 -0.75

Changing bonds at start, saddle and product (Å; atoms numbered as listed): C20–H25 1.08, 1.51, 4.30; C3–H25 4.28, 1.19, 1.09; O4–C18 2.10, 1.40, 1.31